[1,3] hydrogen shift, calculated reaction energy (gas phase, electronic energies; closed-shell steps only)

(reaction energy; kcal/mol)
C#CP/C=C/F>>C#C/P=C/CF  0 ± 1
N=C1CCC1(O)Br>>NC1=CCC1(O)Br  4 ± 1
C1=NCC2=NC1OC2>>C1=NC=C2COC1N2  6 ± 1
C/C(=C\NO)COCC(C)O>>C[C@@H](O)COC[C@@H](C)/C=N/O  -12 ± 1
CS(=O)([O-])=CC=O>>C=S(=O)([O-])CC=O  24 ± 1
COC(=C=C=S)C(C)CO>>C=[O+][C@@H](C#C[S-])[C@H](C)CO  60 ± 2
CNC(=C=C=O)CSC>>C/N=C(/C=C=O)CSC  -2 ± 1
[O-]CC(Cl)Oc1ccccc1>>OC[C-](Cl)Oc1ccccc1  12 ± 1
COC(C)C(=S)Cl>>CO/C(C)=C(/S)Cl  5 ± 1
[O-]CC(Cl)c1ccc(C(F)(F)F)cc1>>OC[C-](Cl)c1ccc(C(F)(F)F)cc1  -3 ± 1
C=C1OCC(=O)C1(C)OC>>C=C1OC=C(O)C1(C)OC  8 ± 1
C[SiH2]C(=C=C(C)P)C(=O)O>>C[SiH2]/C(=C\C(C)=P)C(=O)O  -9 ± 1
CSC(Cl)C[O-]>>CS[C-](Cl)CO  8 ± 1
CCC(=S)CSCC[SiH3]>>C/C=C(/S)CSCC[SiH3]  3 ± 1
CC(C)C(Cl)C[O-]>>CC(C)[C-](Cl)CO  20 ± 1